Isomers, calculated energies in eV (gas phase, no zero-point energy; best shapes found)

| isomer | energy |
|---|---|
| C/N=C/[C@@]1(C)NSC[C@H]1Cl | 0.00 |
| C=N/C=C(\C)C(Cl)CSN | 0.46 ± 0.03 |
| C=N/C=C(/C)C(Cl)CSN | 0.51 ± 0.03 |
| C=C(/C=N/C)C(Cl)CSN | 0.58 ± 0.03 |
| C[N-]/C=C(\C)C(Cl)C[S+]=N | 2.32 ± 0.09 |

| isomer | energy |
|---|---|
| CC(=O)O[SiH]1CCC=N1 | 0.00 |
| CC(=O)O[SiH2]CCC#N | 0.68 ± 0.03 |
| C[C@@]1(O)O[SiH2]C[C@@H]1C#N | 1.07 ± 0.03 |
| CC(=O)C(C#N)C[SiH2]O | 1.15 ± 0.03 |
| C=C(O)O[SiH2]CCC#N | 1.89 ± 0.03 |
| CC1(O)N=C=CC[SiH2]O1 | 2.61 ± 0.03 |

| isomer | energy |
|---|---|
| C=C1C=C(Cl)[C]S1 | 0.00 |
| C=C=CC(Cl)=C=S | 0.07 ± 0.02 |
| ClC1=C[C@@]23C[C@@]12S3 | 1.16 ± 0.02 |

| isomer | energy |
|---|---|
| C[SiH2]NC(C)=O | 0.00 |
| C[SiH2]OC(C)=N | 0.15 ± 0.02 |
| C[SiH2]/N=C(\C)O | 0.58 ± 0.02 |
| C=C(O)N[SiH2]C | 1.08 ± 0.02 |

| isomer | energy |
|---|---|
| C=C(CC)C(=O)C(C)C | 0.00 |
| CC[C@@]1(C)C[C@H](C)C1=O | 0.09 ± 0.02 |
| CCC[C@@]1(C)C(=O)[C@@H]1C | 1.09 ± 0.02 |

| isomer | energy |
|---|---|
| CCC1=CSCC1(F)SN | 0.00 |
| CC/C(C=S)=C(\F)CSN | 0.72 ± 0.03 |
| CC[C@@]1(C=S)C[C@]1(F)SN | 1.22 ± 0.03 |